Calculated reactions (gas phase, electronic energies; from a machine-learned potential)

{"reactant": "COC1(SC)CO1", "reactions_kj_mol": [{"product": "COC(C=O)SC", "barrier": 149, "error": 2}, {"product": "COCC(=O)SC", "barrier": 216, "error": 2}, {"product": "COCC(=S)OC", "barrier": 256, "error": 2}]}

{"reactant": "CC(C)NCO", "reactions_kj_mol": [{"product": "C=O.CC(C)N", "barrier": 165, "error": 2, "type": "loss of formaldehyde"}, {"product": "C=NC(C)C.O", "barrier": 220, "error": 2, "type": "loss of water"}, {"product": "CC(C)=N.CO", "barrier": 352, "error": 2, "type": "loss of methanol"}, {"product": "C.C/C=N\\CO", "barrier": 370, "error": 9, "type": "loss of methane"}, {"product": "CC(C)/N=C/O.[H][H]", "barrier": 415, "error": 2, "type": "loss of hydrogen"}, {"product": "CC(C)=NCO.[H][H]", "barrier": 425, "error": 2, "type": "loss of hydrogen"}]}